Isomers, calculated energies in kcal/mol (electronic energies, gas phase; best shapes found; machine-learned potential, ±0.6 kcal/mol)

C=C[C-](C=C)O[Si](C)(C)C  0.0
[CH-]=CC(O)(C=C)[Si](C)(C)C  50.8
C=C[C-](C=C)[OH+][Si]([CH2-])(C)C  59.8

C[Si](C)(C)C1C=CCC=C1  0.0
C[Si](C)(C)C1C=CC=CC1  1.5
C[Si](C)(C)C1=C[C@@H]2C[C@@H]2C1  10.4
C[Si](C)(C)[C@@H]1[C@@H]2C=CC[C@@H]21  13.9

CC(O)PC(=O)CS  0.0
CC(O)/P=C(\O)CS  4.5
C[C@@H](O)P1O[C@H]1CS  6.3
CC(O)P/C(O)=C\S  11.6

CC1PCC(C)(C)OC1=O  0.0
CC1(C)C[C@@]2(C)PO[C@H]2O1  10.3
C/C=P/CC(C)(C)OC=O  18.6
CC1=PCC(C)(C)OC1O  18.6
C=C1PCC(C)(C)OC1O  22.7
C/C(C=O)=P/CC(C)(C)O  28.8
CC1(C)CP[C@@]2(C)O[C@H]2O1  32.1
C=C(C)CP[C@@]1(C)O[C@H]1O  45.2

CC1CCC(N)=CN1  0.0
C=C(N)CNC(=C)C  14.7
C=CCCC(N)C=N  19.1
C=CCC/C(N)=C\N  19.8
CCC(C)NC=C=N  31.8
CC1CCC([NH3+])=[C-]N1  62.3

CCCONC(C)=O  0.0
CCCO/N=C(\C)O  4.0
C=C(O)NOCCC  22.2

OC1CC(=S)ON1  0.0
NOC(=S)CC=O  8.6
NOC(=S)/C=C/O  10.5
NO/C(S)=C\C=O  19.1

C=C(C)C(=N)/C=C\Cl  0.0
CC1=C(N)/C(=C/Cl)C1  6.0
C=C(C)C(N)=C=CCl  14.9
CC(C)=C(N)C#CCl  20.7

CCC(C)(N)C=C=S  0.0
CCC(C)=C=C(N)S  8.2
CCC(C)(N)C#CS  12.6

C=C(S)C(C)CP(O)O  0.0
C[C@@H]1CP(O)C[C@@]1(O)S  2.4
CCCP(O)CC(O)=S  6.5
C[C@H](CP=O)[C@](C)(O)S  19.9
CC(C)C(O)(S)CP=O  20.0